Computed reactions, easiest found (electronic energies, gas phase; reactants and products apart; closed-shell steps only)

reaction, reaction energy, barrier (eV)
C[C@]1(F)N[C@@]12CC2=O>>C=C1C(=O)NC1(C)F  -2.32 ± 0.02  1.24 ± 0.03
C[C@]1(F)N[C@@]12CC2=O>>C=C1NC1(C)F.[C-]#[O+]  -0.72 ± 0.02  1.78 ± 0.09
CO[C@]12C[C@H]1CC(Cl)=C2SN>>COC1=C(SN)C(Cl)=CCC1  -0.43 ± 0.03  2.38 ± 0.03
CO[C@]12C[C@H]1CC(Cl)=C2SN>>COC1=C(SN)C(Cl)C=CC1  -0.52 ± 0.03  2.51 ± 0.03
CO[C@]12C[C@H]1CC(Cl)=C2SN>>COC1=C(SN)C(Cl)CC=C1  -0.62 ± 0.03  2.93 ± 0.03
CO[C@]12C[C@H]1CC(Cl)=C2SN>>CO[C@]12C[C@H]1C[C@@H](Cl)C2=S=N  0.90 ± 0.03  3.48 ± 0.09
C[C@H]1O[C@@H]2CCON12>>C/C=N/OCCC=O  -0.41 ± 0.02  1.80 ± 0.02
C[C@H]1O[C@@H]2CCON12>>C1=NOCC1.CC=O  -0.12 ± 0.02  2.06 ± 0.02
CC1=CSCC1.CN1CSP1S>>CC1=CCSC1.CN1CS[PH]1=S  -0.21 ± 0.04  1.80 ± 0.04
CC1=CSCC1.CN1CSP1S>>CN1CSP1SC1(C)CCSC1  -0.88 ± 0.04  1.81 ± 0.04